Calculated reaction energies (electronic energies, gas phase; reactants and products apart; closed-shell steps only; from a machine-learned potential, ±0.7 kcal/mol)

From CC/C=C(/C(C)=N/C)C(C)Cl
* CN/C(C)=C(/C(C)Cl)C1CC1, energy change +11 kcal/mol
* C/C=C/C(=C(/C)NC)C(C)Cl, energy change +3 kcal/mol  ([1,5] hydrogen shift)
* C.C=CC(/C(C)=N/C)=C(/C)Cl, energy change +19 kcal/mol  (loss of methane)


From C1O[SiH2]1.Fc1[nH]c[c-][nH+]1
* CO[SiH2]n1c[c-][nH+]c1F, energy change -61 kcal/mol
* F[SiH2]OCc1[nH]c[c-][nH+]1, energy change -101 kcal/mol


From C=C(Cl)[C@@]1(C)N[C@H](N)C1=C
* C=C(Cl)C(C)=N.C=C=CN, energy change +25 kcal/mol  (retro-[2+2] cycloaddition)
* C=C(Cl)C(C)(N)C(=C)C=N, energy change -8 kcal/mol
* C=C1[C@@H](N)N2[C@](C)(Cl)[C@]12C, energy change +8 kcal/mol
* C#CCl.CC1=C(C)C(N)N1, energy change +47 kcal/mol